Substitution at oxygen, calculated reaction energy and barrier (gas phase, no zero-point energy; relative to the pair in contact; products in contact; closed-shell steps only; ±0.03 eV)

reaction energy, barrier in eV
C#CS(C)=O.[C-]#N → C#CSC.N#C[O-]: -1.92, 2.90
C#CC(=O)OC.O=[N+]=O → C#CC#[O+].CO[N+](=O)[O-]: 0.72, 1.16
C#CNC(C)=O.O=[N+]=O → CC(=O)[NH+]=C=C[O-].N#[O+]: -1.56, 0.62
C#C[N+](=O)[O-].[Br-] → C#CN=O.[O-]Br: 2.58, 2.68